Calculated relative energies of isomers, kcal/mol (electronic energies, gas phase; best shapes found; ±0.6 kcal/mol)

isomer,energy
BC(C(=C)C)C(N)=O,0
B/C(C(=C)C)=C(\N)O,9
B/C(C(=C)C)=C(\[NH3+])[O-],20

---

isomer,energy
C=C1[C@H]2NC(=O)C[C@@]12C,0
C=CC(=O)CC(=C)C=N,6
C=C1C(=O)CC1(C)C=N,9
C=CC(C)(C=N)C=C=O,14
C[C@]12C=N[C@@]1(C)C(=O)C2,18
C=C=C(O)CC(C)=C=N,40

---

isomer,energy
C=C1C(CC)=CN(C)C1CBr,0
C=C=C(CC)C(CCBr)N=C,31
C=C=C(CC)[C@H]1[C@H](CBr)N1C,45

---

isomer,energy
Oc1ccco1,0
O=C=CCC=O,11
C=C=C(O)C=O,27
O=C=C1CC1O,38
O=CCC#CO,42
OC#C/C=C/O,47
OC1=C=CCO1,48

---

isomer,energy
CC(C)=C[SiH](Cl)CO,0
CC(C)[C@H]1OC[Si@@H]1Cl,13
CC(C)[C@H](Cl)[Si@H]1CO1,28
CC(C)C1[OH+]C[Si-]1Cl,58

---

isomer,energy
CO[C@H]1O[C@H](F)N[C@H](C)[SiH2]1,0
C=C[SiH2][C@@H](OC)O[C@@H](N)F,8
CO[C@H]1O[C@H](F)[NH2+][C@H](C)[SiH-]1,47